Isomers, calculated energies in kcal/mol (gas phase, no zero-point energy; best shapes found; ±0.5 kcal/mol)

| isomer | energy |
|---|---|
| N[C@H]1CCC[C@@H]1Cl | 0 |
| N[C@H]1CC[C@H](Cl)C1 | 2 |
| N=CCCCCCl | 12 |
| C=CC(N)CCCl | 18 |
| N[C@H]1CC[C@@H]1CCl | 19 |